Lowest calculated barriers found (electronic energies, gas phase; reactants and products apart; machine-learned potential, ±3 kJ/mol)

product, barrier, reaction energy (kJ/mol)

# C=C1C=C(C)N1.CC[SiH](C)S
CC[Si@](C)(S)[C@@]1(C)C=C(C)N1	179	-141  (addition)

# [N-]=[N+]=NC(=O)CCCl.c1cc[nH]c1
O=C(CCCl)N1N=N[C@H]2C=CN[C@H]21	112	-43  ([3+2] cycloaddition)
O=C(CCCl)N1N=N[C@H]2NC=C[C@H]21	133	-34  ([3+2] cycloaddition)
O/C(CCCl)=N\N=N/C1C=CC=N1	138	75  (addition)
[N-]=[N+]1N=C(CCCl)O[C@H]2NC=C[C@H]21	238	167  ([4+2] cycloaddition)

# CC1NCCCN1SC#N
C#N.CC1=[N+]([S-])CCCN1	182	54  (loss of hydrogen cyanide)
CC1=NCCCN1.N=C=S	185	-25
CC1N=CCCN1.N=C=S	204	21
CC1N2CCCN1C(=N)S2	256	-3
C=CN(CCCN)SC#N	314	82
C[C@H]1NC[C@H]2CN1SC2=N	414	-15